Calculated reaction energies (gas phase, electronic energies; reactants and products apart; ±2 kJ/mol)

C=CN=C=C=C=CS
- SC=C=C=C1CC=N1: energy change 7 kJ/mol
- C=C/N=C\C#CC=S: energy change -55 kJ/mol
- S/C=C1\C#CN=CC1: energy change 56 kJ/mol
- C=CN=C=C=CC=S: energy change -41 kJ/mol
- C=C[N+]#CC=C=C[S-]: energy change 80 kJ/mol
- SC1CC=NC2=C=C21: energy change 123 kJ/mol

CNP(C)CN.O=C=C(S)C=O
- CN(C=O)P(C)CN.O=C=CS: energy change -47 kJ/mol